Computed reactions, easiest found (gas phase, no zero-point energy; reactants and products apart; closed-shell steps only; machine-learned potential)

{
  "reactant": "C=C=CC(CC)N=C",
  "reactions_kj_mol": [
    {
      "product": "C#CCC/N=C/CC",
      "barrier": 133,
      "reaction_energy": -11,
      "error": 2,
      "type": "[3,3] sigmatropic shift"
    },
    {
      "product": "C=C.C=C=C/C=N/C",
      "barrier": 238,
      "reaction_energy": 88,
      "error": 2,
      "type": "loss of ethylene"
    },
    {
      "product": "C=C1CN=C(CC)C1",
      "barrier": 277,
      "reaction_energy": -157,
      "error": 2
    }
  ]
}

{
  "reactant": "C=C[SiH2]C(=C)C=C",
  "reactions_kj_mol": [
    {
      "product": "C1=C2CC(CC1)[SiH2]2",
      "barrier": 224,
      "reaction_energy": 74,
      "error": 2
    }
  ]
}

{
  "reactant": "NNSC(=O)S",
  "reactions_kj_mol": [
    {
      "product": "N=N.OC(=S)S",
      "barrier": 105,
      "reaction_energy": 80,
      "error": 2
    },
    {
      "product": "NNSC(O)=S",
      "barrier": 141,
      "reaction_energy": 17,
      "error": 2,
      "type": "[1,3] hydrogen shift"
    },
    {
      "product": "NNS.O=C=S",
      "barrier": 157,
      "reaction_energy": -2,
      "error": 2
    },
    {
      "product": "NNSS.[C-]#[O+]",
      "barrier": 239,
      "reaction_energy": 25,
      "error": 2,
      "type": "loss of carbon monoxide"
    },
    {
      "product": "O=C1NNS1.S",
      "barrier": 262,
      "reaction_energy": 72,
      "error": 2,
      "type": "loss of hydrogen sulfide"
    }
  ]
}

{
  "reactant": "CCNC(=N)CC",
  "reactions_kj_mol": [
    {
      "product": "CC/N=C(/N)CC",
      "barrier": 195,
      "reaction_energy": 8,
      "error": 2,
      "type": "[1,3] hydrogen shift"
    },
    {
      "product": "C=C.CCC(=N)N",
      "barrier": 262,
      "reaction_energy": 90,
      "error": 2,
      "type": "loss of ethylene"
    },
    {
      "product": "C/C=C(/N)NCC",
      "barrier": 269,
      "reaction_energy": 46,
      "error": 2,
      "type": "[1,3] hydrogen shift"
    },
    {
      "product": "CCC#N.CCN",
      "barrier": 285,
      "reaction_energy": 53,
      "error": 2
    },
    {
      "product": "CC=C=N.CCN",
      "barrier": 349,
      "reaction_energy": 168,
      "error": 2
    },
    {
      "product": "CC.CCN=C=N",
      "barrier": 402,
      "reaction_energy": 95,
      "error": 2,
      "type": "loss of ethane"
    },
    {
      "product": "CC.CCNC#N",
      "barrier": 443,
      "reaction_energy": 78,
      "error": 2,
      "type": "loss of ethane"
    }
  ]
}

{
  "reactant": "CCC(F)(CO)N=O",
  "reactions_kj_mol": [
    {
      "product": "C=O.CC/C(F)=N\\O",
      "barrier": 142,
      "reaction_energy": 22,
      "error": 2,
      "type": "loss of formaldehyde"
    },
    {
      "product": "C=O.CC/C(F)=N/O",
      "barrier": 147,
      "reaction_energy": 17,
      "error": 2,
      "type": "loss of formaldehyde"
    },
    {
      "product": "C/C=C(\\CO)N=O.F",
      "barrier": 261,
      "reaction_energy": 47,
      "error": 2,
      "type": "loss of hydrogen fluoride"
    },
    {
      "product": "CC/C(=C\\O)N=O.F",
      "barrier": 286,
      "reaction_energy": 21,
      "error": 2,
      "type": "loss of hydrogen fluoride"
    },
    {
      "product": "C=O.CCC(F)N=O",
      "barrier": 412,
      "reaction_energy": 94,
      "error": 2,
      "type": "loss of formaldehyde"
    }
  ]
}

{
  "reactant": "C/C=C(\\CC)SNC",
  "reactions_kj_mol": [
    {
      "product": "C=N.CCC(=S)CC",
      "barrier": 172,
      "reaction_energy": 41,
      "error": 2
    }
  ]
}

{
  "reactant": "CC1=C([SiH3])CC1C",
  "reactions_kj_mol": [
    {
      "product": "C=C([SiH3])/C(C)=C/C",
      "barrier": 149,
      "reaction_energy": -13,
      "error": 2,
      "type": "ring opening"
    },
    {
      "product": "C=C([SiH3])/C(C)=C\\C",
      "barrier": 175,
      "reaction_energy": -13,
      "error": 2,
      "type": "ring opening"
    }
  ]
}

{
  "reactant": "CN1NCC1S.OCC(Br)P12=NC1O2",
  "reactions_kj_mol": [
    {
      "product": "CN1NC[C@@H]1S/C=N/P(O)[C@@H](Br)CO",
      "barrier": 232,
      "reaction_energy": -138,
      "error": 4
    }
  ]
}

{
  "reactant": "C[C@@H]1C(N)=CC[C@@H]1C=O",
  "reactions_kj_mol": [
    {
      "product": "C=C[C@@]1(N)OC=C[C@@H]1C",
      "barrier": 210,
      "reaction_energy": 67,
      "error": 3,
      "type": "[3,3] sigmatropic shift"
    },
    {
      "product": "C[C@@H]1C(=N)[C@H]2C[C@@H]1[C@H]2O",
      "barrier": 212,
      "reaction_energy": 69,
      "error": 3
    },
    {
      "product": "C[C@H]1[C@@H]2C=C[C@@]1(N)OC2",
      "barrier": 247,
      "reaction_energy": 39,
      "error": 3
    },
    {
      "product": "C/C=C(\\N)C1CC=CO1",
      "barrier": 258,
      "reaction_energy": 57,
      "error": 3,
      "type": "[3,3] sigmatropic shift"
    },
    {
      "product": "C[C@H]1[C@@H]2C=C[C@@]1(N)[C@H]2O",
      "barrier": 295,
      "reaction_energy": 135,
      "error": 9
    },
    {
      "product": "C[C@@H]1C(=N)CC[C@@H]1C=O",
      "barrier": 308,
      "reaction_energy": -10,
      "error": 3,
      "type": "[1,3] hydrogen shift"
    },
    {
      "product": "CCC(C=O)CC=C=N",
      "barrier": 424,
      "reaction_energy": 102,
      "error": 3
    }
  ]
}

{
  "reactant": "CC[SiH2]/C(C)=C(/C)[SiH3]",
  "reactions_kj_mol": [
    {
      "product": "C=C.CC(=[SiH2])C(C)[SiH3]",
      "barrier": 263,
      "reaction_energy": 214,
      "error": 2,
      "type": "loss of ethylene"
    },
    {
      "product": "CC/[SiH]=C(\\C)C(C)[SiH3]",
      "barrier": 275,
      "reaction_energy": 81,
      "error": 3,
      "type": "[1,3] hydrogen shift"
    },
    {
      "product": "CC[SiH2]C(C)C(C)=[SiH2]",
      "barrier": 275,
      "reaction_energy": 75,
      "error": 3,
      "type": "[1,3] hydrogen shift"
    },
    {
      "product": "CC[Si@@H]1[C@H](C)[C@]1(C)[SiH3]",
      "barrier": 279,
      "reaction_energy": 24,
      "error": 9
    },
    {
      "product": "CC.CC1=C(C)[SiH2][SiH2]1",
      "barrier": 325,
      "reaction_energy": 52,
      "error": 2,
      "type": "loss of ethane"
    },
    {
      "product": "C/C([SiH3])=C(\\C)[SiH3].C=C",
      "barrier": 333,
      "reaction_energy": 141,
      "error": 2,
      "type": "loss of ethylene"
    }
  ]
}

{
  "reactant": "O=C=C1CCCN1",
  "reactions_kj_mol": [
    {
      "product": "[O-]/C=C1\\CCC=[NH+]1",
      "barrier": 258,
      "reaction_energy": 24,
      "error": 2,
      "type": "[1,4] hydrogen shift"
    },
    {
      "product": "C=CCC(N)=C=O",
      "barrier": 339,
      "reaction_energy": 36,
      "error": 2
    }
  ]
}

{
  "reactant": "C=COC(C)(C)NC",
  "reactions_kj_mol": [
    {
      "product": "CC=O.CN=C(C)C",
      "barrier": 116,
      "reaction_energy": 15,
      "error": 2,
      "type": "loss of acetaldehyde"
    },
    {
      "product": "C=C(C)NC.CC=O",
      "barrier": 153,
      "reaction_energy": 25,
      "error": 2,
      "type": "loss of acetaldehyde"
    },
    {
      "product": "C=CNC.CC(C)=O",
      "barrier": 229,
      "reaction_energy": 12,
      "error": 2,
      "type": "loss of acetone"
    },
    {
      "product": "CC(C)=N.CCC=O",
      "barrier": 350,
      "reaction_energy": -16,
      "error": 2
    }
  ]
}